Computed activation energies (gas phase, no zero-point energy; relative to separate molecules; closed-shell steps only)

C=CO.O=C=CC(F)F
* O=CC/C(O)=C/C(F)F, barrier 10 ± 1 kcal/mol
* C=CO/C(O)=C/C(F)F, barrier 34 ± 1 kcal/mol
* C=COC(=O)CC(F)F, barrier 38 ± 1 kcal/mol
* CC(O)OC#CC(F)F, barrier 39 ± 1 kcal/mol

C=CO.CN(C)/C=C/CN
* CN(C)CC(CN)CC=O, barrier 36 ± 1 kcal/mol
* C[C@H](O)[C@H](/C=C\N)N(C)C, barrier 40 ± 1 kcal/mol

B.NC(=O)C=C=O
* BO/C=C\C(N)=O, barrier 6 ± 1 kcal/mol

CC1OCC(=S)N1C
* C/N=C1/CS1.CC=O, barrier 56 ± 1 kcal/mol
* C/C=[N+](\C)C([S-])C=O, barrier 67 ± 1 kcal/mol
* CC1OC=C(S)N1C, barrier 67 ± 1 kcal/mol
* C=COC/C(S)=N/C, barrier 69 ± 1 kcal/mol
* C=CN(C)C(=S)CO, barrier 73 ± 1 kcal/mol
* CC1=[N+](C)C([S-])CO1, barrier 78 ± 1 kcal/mol
* C[C-]1OCC(S)=[N+]1C, barrier 79 ± 1 kcal/mol
* CC1OC=C([S-])[NH+]1C, barrier 89 ± 1 kcal/mol
* C=C(S)N(C)C(C)=O, barrier 91 ± 2 kcal/mol
* C[N+]1=COCC1(C)[S-], barrier 95 ± 1 kcal/mol

C=P.CN(C)/C=C/[Si](C)(C)C
* C=PC(CN(C)C)[Si](C)(C)C, barrier 32 ± 1 kcal/mol
* C=PC(C[Si](C)(C)C)N(C)C, barrier 33 ± 1 kcal/mol
* CN(C)C(C=P)C[Si](C)(C)C, barrier 56 ± 1 kcal/mol
* CPC[Si](C)(C)/C=C/N(C)C, barrier 66 ± 1 kcal/mol
* CCPN(C)/C=C/[Si](C)(C)C, barrier 68 ± 1 kcal/mol

O.O=C=CF
* OC(O)=CF, barrier 28 ± 1 kcal/mol
* O=C(O)CF, barrier 32 ± 1 kcal/mol
* O/C=C(\O)F, barrier 41 ± 1 kcal/mol
* O=CC(O)F, barrier 62 ± 1 kcal/mol

F.O=C=CC1CCC1
* O=C(F)CC1CCC1, barrier 30 ± 1 kcal/mol
* O/C(F)=C/C1CCC1, barrier 40 ± 1 kcal/mol
* FCC1CCC1.[C-]#[O+], barrier 56 ± 1 kcal/mol

CCO.COCC=C=O
* CCO/C(O)=C/COC, barrier 30 ± 1 kcal/mol
* COC[C@H](C=O)[C@H](C)O, barrier 54 ± 1 kcal/mol
* CCO.COCC#CO, barrier 58 ± 1 kcal/mol